Computed reactions, easiest found (gas phase, electronic energies; reactants and products apart; closed-shell steps only; from a machine-learned potential)

# COB(N)C1CC1=O

| product | barrier (kJ/mol) | reaction energy (kJ/mol) | kind |
|---|---|---|---|
| CO[B-]1=CCC(=O)[NH2+]1 | 152 ± 2 | 65 ± 2 | [1,3] shift of a group |
| COB(N)C(C)=C=O | 203 ± 2 | -105 ± 2 |  |
| C=CC(=O)B(N)OC | 311 ± 2 | -63 ± 2 |  |
| COB(N)C1=C(O)C1 | 348 ± 2 | 73 ± 2 |  |

# C=N[C@]1(Cl)[C@@H](C)NCCN1N

| product | barrier (kJ/mol) | reaction energy (kJ/mol) | kind |
|---|---|---|---|
| C=[NH+][C-](Cl)C(C)NCCN=N | 306 ± 3 | 197 ± 3 |  |
| C=N[C@@]1(Cl)N=CCN[C@@H]1C.N | 331 ± 3 | -29 ± 3 | loss of ammonia |
| C[C@H]1N2CCN(N)[C@]1(Cl)NC2 | 466 ± 3 | -22 ± 3 |  |

# COC1CNC1.NCN1BCS1

| product | barrier (kJ/mol) | reaction energy (kJ/mol) | kind |
|---|---|---|---|
| CO[C@H]1CN[C@@H]1BN(CN)SC | 239 ± 4 | -85 ± 4 |  |

# CC(=O)C1(C)SS1

| product | barrier (kJ/mol) | reaction energy (kJ/mol) | kind |
|---|---|---|---|
| CSC(=S)C(C)=O | 289 ± 9 | 23 ± 2 |  |
| C=C(O)C1(C)SS1 | 298 ± 2 | 48 ± 2 | [1,3] hydrogen shift |
| C=C=O.CC1SS1 | 380 ± 2 | 127 ± 2 | loss of ketene |

# C[C@H]1C[C@](C)(CO)N1C

| product | barrier (kJ/mol) | reaction energy (kJ/mol) | kind |
|---|---|---|---|
| C/C=N\C.C=C(C)CO | 282 ± 9 | 77 ± 3 | retro-[2+2] cycloaddition |
| C=C(CO)N(C)C(C)C | 409 ± 3 | 2 ± 3 |  |
| C=O.C[C@H]1C[C@@H](C)N1C | 410 ± 3 | 88 ± 3 | loss of formaldehyde |

# CCC(S)C(N)=O

| product | barrier (kJ/mol) | reaction energy (kJ/mol) | kind |
|---|---|---|---|
| CC[C@H]1S[C@@]1(N)O | 117 ± 2 | 95 ± 2 |  |
| CCC(S)C(=N)O | 194 ± 2 | 51 ± 2 | [1,3] hydrogen shift |
| CCCS.N=C=O | 361 ± 2 | 71 ± 2 | loss of isocyanic acid |
| CC(CS)C(N)=O | 386 ± 2 | -4 ± 2 |  |

# CC1([SiH3])OC1=S

| product | barrier (kJ/mol) | reaction energy (kJ/mol) | kind |
|---|---|---|---|
| CC1([SiH3])SC1=O | 63 ± 2 | -83 ± 2 | [1,3] shift of a group |

# C=C1OCC[C@H]([C@H](C)P)C1=C

| product | barrier (kJ/mol) | reaction energy (kJ/mol) | kind |
|---|---|---|---|
| C=C1[C@@H]2CCO[C@@]1(C)P[C@H]2C | 188 ± 9 | -76 ± 3 |  |
| C=C[C@@H](C(=C)C(C)=O)[C@H](C)P | 265 ± 3 | -11 ± 3 |  |
| CC1=C2CC[C@H](P)[C@H]2CCO1 | 303 ± 9 | -94 ± 3 |  |
| C=C1OC[C@@H]2[C@H]([C@H](C)P)[C@]12C | 364 ± 9 | 2 ± 3 |  |
| C.C=C1OCCC(C=P)C1=C | 377 ± 9 | 76 ± 3 | loss of methane |